Computed reactions, easiest found (gas phase, electronic energies; products apart; machine-learned potential)

Reactions of C=C(C#N)C(Br)CP
  C[C@]1(C#N)PC[C@@H]1Br   barrier 43.0 ± 2.1 kcal/mol, energy change -9.7 ± 0.6 kcal/mol
  Br.C=C(C#N)/C=C/P   barrier 53.3 ± 0.6 kcal/mol, energy change 15.6 ± 0.6 kcal/mol
  N#C[C@H]1CPC[C@@H]1Br   barrier 78.5 ± 0.6 kcal/mol, energy change -21.8 ± 0.6 kcal/mol
  N#C[C@H]1CPC[C@H]1Br   barrier 80.8 ± 0.6 kcal/mol, energy change -20.9 ± 0.6 kcal/mol

Reactions of C/N=C\C(F)(F)C(=S)OC
  C=N[C@H]1C(F)(F)[C@]1(S)OC   barrier 48.8 ± 0.7 kcal/mol, energy change 28.2 ± 0.7 kcal/mol
  COC1(S)CN=CC1(F)F   barrier 69.9 ± 0.7 kcal/mol, energy change -8.6 ± 0.7 kcal/mol
  C=N/C=C(\F)C(=S)OC.F   barrier 72.7 ± 0.7 kcal/mol, energy change 10.5 ± 0.7 kcal/mol
  CN[C]C(F)(F)C(=S)OC   barrier 79.7 ± 0.7 kcal/mol, energy change 32.2 ± 0.7 kcal/mol
  CN=C=C(F)C(=S)OC.F   barrier 80.8 ± 0.7 kcal/mol, energy change 20.3 ± 0.7 kcal/mol
  CO.FC1(F)C=NCC1=S   barrier 81.9 ± 0.7 kcal/mol, energy change 8.2 ± 0.7 kcal/mol

Reactions of C/C(=N/C1(N)CCC1)NO
  CCC/C(N)=N/C(C)=N/O   barrier 39.2 ± 0.7 kcal/mol, energy change -28.8 ± 0.7 kcal/mol